Calculated relative energies of isomers, eV (gas phase, no zero-point energy; best shapes found; machine-learned potential, ±0.02 eV)

| isomer | energy |
|---|---|
| C/C=C/C(C)(Cl)C=O | 0.00 |
| C=C(Cl)C(O)/C=C/C | 0.51 |
| C[C@]1(Cl)[C@H]2CCO[C@H]21 | 0.54 |
| C=C[C@H]1[C@@H](O)[C@@]1(C)Cl | 0.87 |

| isomer | energy |
|---|---|
| CN/C(C(=O)F)=C(/C)[SiH2]C | 0.00 |
| C=C([SiH2]C)/C(NC)=C(\O)F | 1.01 |
| C[SiH2]/C(C)=C1\N(C)C1(O)F | 1.60 |
| CNC(/C(C)=[SiH]\C)=C(\O)F | 1.61 |

| isomer | energy |
|---|---|
| CC(C=O)CC=S | 0.00 |
| C[C@]1(C=O)C[C@H]1S | 0.19 |
| C/C(=C\O)CC=S | 0.29 |
| C[C@]12C[C@H]1S[C@@H]2O | 0.61 |
| CC1(C(O)S)C=C1 | 1.74 |

| isomer | energy |
|---|---|
| CB(Cl)P(C)C | 0.00 |
| CP(C)CBCl | 0.34 |
| CPB(C)CCl | 1.37 |
| CP(C)BCCl | 1.68 |
| CPCBCCl | 1.70 |

| isomer | energy |
|---|---|
| CS/C(C)=N/O | 0.00 |
| CSC(C)N=O | 0.80 |
| CC([S-])[N+](C)=O | 1.49 |

| isomer | energy |
|---|---|
| C=C1CCSC=CC1=O | 0.00 |
| C=C=C1CSCCC1=O | 0.55 |
| C=CC(=C)C(=O)CC=S | 0.84 |
| O=C(CC=S)C1=CCC1 | 1.06 |
| C=CSCC(=C=O)C=C | 1.12 |
| O=C1CC2CC=C1CS2 | 1.23 |
| C=CC1=C2CC(O2)SC1 | 2.43 |

| isomer | energy |
|---|---|
| CCN(C)C(C)=N | 0.00 |
| C=C(N)N(C)CC | 0.42 |
| C=C([NH-])[NH+](C)CC | 1.90 |

| isomer | energy |
|---|---|
| CC1CC=NO1 | 0.00 |
| C1=NOCCC1 | 0.24 |
| C=CC/C=N/O | 0.63 |
| C1=CCONC1 | 0.75 |
| C=CCON=C | 1.15 |
| C=CCCN=O | 1.32 |
| O=NCC1CC1 | 1.55 |

| isomer | energy |
|---|---|
| NC(=O)C/C(Br)=N\O | 0.00 |
| NC1(O)CC(Br)=NO1 | 0.36 |
| NC(=O)CC(Br)N=O | 0.67 |
| N=C(O)CC(Br)N=O | 1.23 |
| N/C(O)=C/C(Br)N=O | 1.45 |
| N/C(O)=C\C(Br)N=O | 1.55 |

| isomer | energy |
|---|---|
| O=[N+]([O-])CBc1ccncc1 | 0.00 |
| O=NOCBc1ccncc1 | 0.16 |
| B1CN2O[C@H]3C=NC=C[C@]13O2 | 1.79 |